Calculated reaction energies (electronic energies, gas phase; reactants and products apart; from a machine-learned potential, ±0.7 kcal/mol)

From BC.C=CC(=O)CC1CO1
- CBCCC(=O)CC1CO1: reaction energy -33 kcal/mol  (addition)

* * *

From CC(=O)/C=C/S(C)=O.S
- CC(=O)/C=C/S.CSO: reaction energy -4 kcal/mol
- CC(=O)C(S)[CH-][S+](C)O: reaction energy 7 kcal/mol  (addition)
- CS(=O)/C=C/C(C)(O)S: reaction energy -6 kcal/mol  (addition)

* * *

From CC(=O)/C=C/c1ccc(F)cc1.[SiH4]
- C/C(=C/Cc1ccc(F)cc1)O[SiH3]: reaction energy -36 kcal/mol  (addition)
- CC(=O)C/C=C1/C=CC(F)=CC1[SiH3]: reaction energy 2 kcal/mol  (addition)